Computed reactions, easiest found (electronic energies, gas phase; reactants and products apart; closed-shell steps only; from a machine-learned potential, ±0.6 kcal/mol)

Start: C#C/C=C/S.C=C(Cl)C(=O)F
- O=C(F)[C@@]1(Cl)CC=C=C[C@@H]1S: ΔE = -13 kcal/mol; activation energy 22 kcal/mol
- C#C[C@@H](C=S)[C@@](C)(Cl)C(=O)F: ΔE = -20 kcal/mol; activation energy 23 kcal/mol
- C#C[C@@H](C=S)[C@](C)(Cl)C(=O)F: ΔE = -21 kcal/mol; activation energy 23 kcal/mol
- FC1=C(Cl)CC(/C=C/S)=CO1: ΔE = -32 kcal/mol; activation energy 32 kcal/mol
- C=C(Cl)[C@@]1(F)C=C=C[C@H](S)O1: ΔE = 15 kcal/mol; activation energy 33 kcal/mol

Start: C=C[C@@H](F)[C@@H](C)NO
- C/C=C\F.C/C=N\O: ΔE = 10 kcal/mol; activation energy 54 kcal/mol
- C=CC(F)C(C)=N.O: ΔE = -27 kcal/mol; activation energy 61 kcal/mol
- C[C@@H]1ON[C@H](C)[C@@H]1F: ΔE = -12 kcal/mol; activation energy 62 kcal/mol
- C=C/C=C(\C)NO.F: ΔE = 7 kcal/mol; activation energy 65 kcal/mol
- C/C=C\F.C=CNO: ΔE = 25 kcal/mol; activation energy 66 kcal/mol
- C[C@H]1NOCC[C@H]1F: ΔE = -13 kcal/mol; activation energy 70 kcal/mol